Isomers by computed energy, kcal/mol (gas phase, electronic energies; best shapes found)

| isomer | energy |
|---|---|
| CSC1OC=C(C)C1=O | 0.0 |
| CSc1occ(C)c1O | 1.3 ± 0.6 |
| CC1=C(O)C2(CS2)OC1 | 11.9 ± 0.6 |

| isomer | energy |
|---|---|
| C/C=C(/CN)OC(=O)CP(C)C | 0.0 |
| C=CC(CN)OC(=O)CP(C)C | 1.2 ± 0.8 |
| CP(C)CC(=O)OC/C=C\CN | 2.7 ± 0.8 |
| CP(C)CC(=O)OC/C=C/CN | 4.1 ± 0.8 |
| C[C@@H]1NC[C@@H]1OC(=O)CP(C)C | 7.7 ± 0.8 |
| C=C[C@@H]1CN[C@](O)(CP(C)C)O1 | 8.4 ± 0.8 |
| C[C@@H]1O/C(=C\P(C)C)O[C@@H]1CN | 12.0 ± 0.8 |
| C=CC(CN)O/C(O)=C/P(C)C | 23.7 ± 0.8 |

| isomer | energy |
|---|---|
| C=CCOC(=O)CC(=O)O | 0.0 |
| O=C(O)CC1(O)CC=CO1 | 1.6 ± 0.4 |
| C=CCOC(=O)C=C(O)O | 7.7 ± 0.4 |
| O=C1CC(O)(O)CC=CO1 | 8.0 ± 0.4 |
| C=CCO/C(O)=C/C(=O)O | 8.6 ± 0.4 |
| CC1COC(=O)C=C(O)O1 | 11.1 ± 0.4 |

| isomer | energy |
|---|---|
| C=C(CC)C(=C=O)CO | 0.0 |
| CC/C(C)=C1/C(=O)C1O | 28.1 ± 0.4 |
| C=C(CC)C1=C(O)C1O | 32.7 ± 0.4 |
| C=C(CC)/C([C]O)=C/O | 36.7 ± 0.4 |
| CCC(C)=C1C(O)=C1O | 44.7 ± 0.4 |

| isomer | energy |
|---|---|
| CC(C)(Br)C(N=[PH2]O)C(=S)Br | 0.0 |
| CC(C)(Br)C(C(=S)Br)N(O)P | 51.8 ± 0.8 |
| CC(C)(Br)/C(=C(\S)Br)N(O)P | 56.3 ± 0.8 |
| CC1(Br)C[SH+][C-](Br)C1N(O)P | 94.5 ± 0.8 |

| isomer | energy |
|---|---|
| C=CC(=C)C(=O)O | 0.0 |
| O=C(O)C1=CCC1 | 7.7 ± 0.3 |
| C=CC1(C)OC1=O | 25.0 ± 0.3 |